Calculated relative energies of isomers, kcal/mol (electronic energies, gas phase; best shapes found; ±0.6 kcal/mol)

| isomer | energy |
|---|---|
| CC1=CNC(C)=C(N)O1 | 0 |
| C=C1NC[C@@]2(C)O[C@@]12N | 6 |
| CC(=C=N)N/C=C(/C)O | 21 |
| C=C=CN/C(C)=C(/N)O | 26 |

| isomer | energy |
|---|---|
| CC[C@@H](Cl)N[C@H](Cl)OC | 0 |
| CCC(Cl)N(Cl)COC | 32 |
| CCC(Cl)N(CCl)OC | 36 |